Easiest reactions found, calculated (gas phase, no zero-point energy; products apart; machine-learned potential, ±0.8 kcal/mol)

# OCCCC(=S)OCC(F)F
  FC(F)COC1(S)CCCO1   barrier 33.5 kcal/mol   ΔE = -1.8 kcal/mol
  OCC(F)F.S=C1CCCO1   barrier 48.4 kcal/mol   ΔE = 4.2 kcal/mol
  C=C(F)F.O=C(S)CCCO   barrier 60.5 kcal/mol   ΔE = 13.1 kcal/mol
  OCC/C=C(/S)OCC(F)F   barrier 62.9 kcal/mol   ΔE = 15.7 kcal/mol
  C=CCC(=S)OCC(F)F.O   barrier 71.7 kcal/mol   ΔE = 11.8 kcal/mol
  F.OCCCC(=S)O/C=C/F   barrier 74.0 kcal/mol   ΔE = 24.0 kcal/mol
  OCC(F)F.OCCC=C=S   barrier 81.1 kcal/mol   ΔE = 30.9 kcal/mol
  C=O.CCC(=S)OCC(F)F   barrier 95.2 kcal/mol   ΔE = 17.2 kcal/mol


# Fc1ccc(CC(=S)OCCCl)cc1
  C=CCl.O=C(S)Cc1ccc(F)cc1   barrier 49.9 kcal/mol   ΔE = 14.6 kcal/mol
  Fc1ccc(CC=S)cc1.O=CCCl   barrier 72.5 kcal/mol   ΔE = 25.6 kcal/mol
  Fc1ccc(C=C=S)cc1.OCCCl   barrier 81.5 kcal/mol   ΔE = 30.1 kcal/mol
  Fc1ccc(C[C]S)cc1.O=CCCl   barrier 86.3 kcal/mol   ΔE = 71.0 kcal/mol
  FC1=CC/C(=C\C(=S)OCCCl)C=C1   barrier 97.5 kcal/mol   ΔE = 26.3 kcal/mol


# CC(=S)OCC(C)C
  C=C(C)C.CC(=O)S   barrier 47.2 kcal/mol   ΔE = 11.9 kcal/mol
  CC(=O)SCC(C)C   barrier 48.9 kcal/mol   ΔE = -12.2 kcal/mol
  C=C(S)OCC(C)C   barrier 64.5 kcal/mol   ΔE = 17.1 kcal/mol
  C[C@H]1CO[C@](C)(S)C1   barrier 74.7 kcal/mol   ΔE = -1.3 kcal/mol
  CC(C)C=O.CC=S   barrier 77.5 kcal/mol   ΔE = 23.5 kcal/mol
  C=C=S.CC(C)CO   barrier 78.3 kcal/mol   ΔE = 36.8 kcal/mol
  C.CC1COC(=S)C1   barrier 98.8 kcal/mol   ΔE = 6.2 kcal/mol